Calculated relative energies of isomers, kJ/mol (gas phase, no zero-point energy; best shapes found; ±3 kJ/mol)

C[C@H]1CNCC[Si@H]1F < CC1(F)CNCC[SiH2]1 < C=C[SiH2]C(C)(F)CN
0, 221, 278

C=C1[C@H](S)CO[C@]1(C)CC < C=C(C(C)=S)C(C)(O)CC < C=C1S[C@]1(C)[C@](C)(O)CC < C=C(S)C(=C)C(C)(O)CC < CCC(C)(O)C1=C(S)CC1 < CCC(C)(O)/C(C)=C1\CS1 < C=C(S)[C@]1(C)O[C@]1(C)CC
0, 29, 34, 42, 45, 48, 60